Calculated reactions, lowest barriers found (gas phase, electronic energies; products apart; closed-shell steps only)

{"reactant": "C[Si@@H](O)[C@](F)(S)CP", "reactions_kcal_mol": [{"product": "C[Si@@](O)(F)[C@@H](S)CP", "reaction_energy": -60.3, "barrier": 25.9, "error": 0.6}, {"product": "C[SiH](O)C(=S)CP.F", "reaction_energy": 5.5, "barrier": 43.6, "error": 0.6, "type": "loss of hydrogen fluoride"}, {"product": "C[SiH](O)/C(F)=C/P.S", "reaction_energy": 18.3, "barrier": 65.7, "error": 0.6, "type": "loss of hydrogen sulfide"}, {"product": "C/[Si](O)=C(\\S)CP.F", "reaction_energy": 27.4, "barrier": 67.3, "error": 0.6, "type": "loss of hydrogen fluoride"}]}


{"reactant": "NC12CN1C2", "reactions_kcal_mol": [{"product": "C=NC[C]N", "reaction_energy": 6.4, "barrier": 30.8, "error": 0.4}, {"product": "C=NC(=C)N", "reaction_energy": -29.1, "barrier": 36.7, "error": 0.4}, {"product": "N=C1CNC1", "reaction_energy": -18.5, "barrier": 56.6, "error": 0.4}, {"product": "C=C(N)C=N", "reaction_energy": -35.7, "barrier": 79.1, "error": 0.4}]}


{"reactant": "C=C(C)C1=NC(C)CCC1=N", "reactions_kcal_mol": [{"product": "C=C(C)C1=C(N)CCC(C)=N1", "reaction_energy": -3.4, "barrier": 61.8, "error": 0.8, "type": "[1,5] hydrogen shift"}, {"product": "C=C.C=C(C)C(=C=N)/N=C/C", "reaction_energy": 56.5, "barrier": 77.9, "error": 0.8, "type": "retro-[4+2] cycloaddition"}]}